Calculated relative energies of isomers, kJ/mol (electronic energies, gas phase; best shapes found; ±3 kJ/mol)

isomer,energy
N=C1CC(C(F)F)CN1,0
N#CCC(CN)C(F)F,32
N=C=CC(CN)C(F)F,140
FC(F)C1C[C]NNC1,275